Computed reactions and their energies (gas phase, electronic energies; products apart; ±0.4 kcal/mol)

ClC([O:3][CH:2]=[NH:1])=[O:4]>>ClC(=[O:3])[OH:4].[N:1]#[CH:2]
broken N1–H5, C2–O3; formed O4–H5
ΔE = 2.0 kcal/mol

O=[C:3](Cl)[O:2]C=[NH:1]>>O=[C:3](Cl)[NH:1]C=[O:2]
broken O2–C3; formed N1–C3
ΔE = -15.7 kcal/mol

O=[C:4]([O:3][CH:2]=[NH:1])[Cl:5]>>O=[C:4]=[O:3].[ClH:5].[N:1]#[CH:2]
broken N1–H6, C2–O3, C4–Cl5; formed Cl5–H6
ΔE = -12.2 kcal/mol

N=[CH:1][O:2][C:3](=O)[Cl:4]>>N=[CH:1][Cl:4].O=[C:3]=[O:2]
broken C1–O2, C3–Cl4; formed C1–Cl4
ΔE = -17.1 kcal/mol